Calculated reactions, lowest barriers found (electronic energies, gas phase; products apart; closed-shell steps only)

product, barrier, reaction energy (kcal/mol)

From CC1=C2CC2OC1=O
C=C(C=O)C(C)=C=O	6.0 ± 0.3	-30.1 ± 0.3
Cc1cccoc1=O	45.8 ± 0.3	-57.8 ± 0.3
CC1(C2=CC2)OC1=O	50.6 ± 0.4	20.4 ± 0.3
C=C1C=C(C)C(=O)O1	55.9 ± 0.4	-55.9 ± 0.3


From C=NOC(N)/C(C)=C\F
C/C(=C/N)C(F)CN=O	35.7 ± 0.6	7.1 ± 0.6
C/C(C=N)=C/F.C=NO	46.0 ± 0.6	14.8 ± 0.6
C/C(C=N)=C/F.CN=O	49.0 ± 0.7	27.6 ± 0.6


From C[C@H](CN)O[C@H](C#N)[C@@H](C)Cl
C/C=C(\C#N)OC(C)CN.Cl	61.4 ± 0.8	14.9 ± 0.8
C/C=C\N.C[C@@H](Cl)[C@H](O)C#N	68.1 ± 0.8	13.3 ± 0.8
C[C-](C[NH3+])O[C@H](C#N)[C@@H](C)Cl	68.5 ± 0.8	62.1 ± 0.8
C=CCl.CC(CN)OC=C=N	76.0 ± 0.8	59.5 ± 0.8
C[C@@H](Cl)[C@@H]1O[C@@H](CN)CC1=N	92.5 ± 0.8	-5.7 ± 0.8


From CC(C)=C1CCCC1[SiH3]
CC(C)[C@@]12CCC[C@@H]1[SiH2]2	56.5 ± 0.7	12.6 ± 0.7
C=C(C)C1=CCCC1.[SiH4]	58.8 ± 0.7	25.6 ± 0.6
C=CC/C(=C\[SiH3])C(C)C	82.0 ± 2.1	18.5 ± 0.6


From CC(C)[C@@H](C#N)[C@](C)(O)CO
CC(=O)CO.CC(C)C=C=N	51.8 ± 0.8	36.7 ± 0.8
CC(C)[C@H]1C(=N)OC[C@@]1(C)O	63.2 ± 0.8	-2.0 ± 0.8
C/C(O)=C/O.CC(C)C=C=N	68.2 ± 0.8	46.5 ± 0.8
CC(=O)CO.CC(C)CC#N	87.4 ± 0.8	8.8 ± 0.8
CC(=O)C(C#N)C(C)C.CO	94.2 ± 0.8	15.6 ± 0.8
C=O.CC(C)[C@@H](C#N)[C@H](C)O	99.8 ± 0.8	21.6 ± 0.8


From C[C@@H]1N[C@]1(C#N)C(=O)N=O
C/C=[NH+]\C(C#N)=C(/[O-])N=O	33.1 ± 2.1	-5.7 ± 2.1
C/C=[NH+]\C(C#N)=C(\[O-])N=O	34.6 ± 2.1	-0.1 ± 2.1
C=CC(N)(C#N)C(=O)N=O	73.5 ± 2.1	-3.9 ± 2.1


From C[S+]1C[C-]1Cl
C=C(Cl)SC	3.6 ± 0.4	-54.3 ± 0.3
C[S+]1[C-]=C1.Cl	51.4 ± 0.3	11.8 ± 0.4


From CNNC(O)CCl
CNN.O=CCCl	42.6 ± 0.5	19.2 ± 0.5
CNNC(Cl)CO	51.7 ± 0.5	0.7 ± 0.5
CN/N=C\CCl.O	56.5 ± 0.5	7.8 ± 0.5
CN/N=C/CCl.O	59.6 ± 0.5	6.8 ± 0.5
C=C(O)NNC.Cl	67.7 ± 0.5	12.7 ± 0.5
C=N.NC(O)CCl	73.2 ± 0.5	-5.1 ± 0.5